Lowest calculated barriers found (electronic energies, gas phase; products apart; closed-shell steps only)

Reactions of CC1=C(OCN)CC1

| product | barrier (kJ/mol) | reaction energy (kJ/mol) |
|---|---|---|
| C=N.CC1CCC1=O | 155 ± 2 | 26 ± 2 |
| C=C(C)C(=C)OCN | 160 ± 2 | -32 ± 2 |
| C=N.CC1=C(O)CC1 | 221 ± 3 | 80 ± 2 |

* * *

Reactions of CCC1N/C1=N\C

| product | barrier (kJ/mol) | reaction energy (kJ/mol) |
|---|---|---|
| CCCN=C=NC | 219 ± 2 | -90 ± 2 |
| C=N/C(N)=C\CC | 220 ± 9 | -78 ± 2 |
| CCC1=C(N)N1C | 253 ± 2 | 128 ± 2 |

* * *

Reactions of CC[Si](C)(C)C(C)NC

| product | barrier (kJ/mol) | reaction energy (kJ/mol) |
|---|---|---|
| C=C[Si](C)(C)CC.CN | 279 ± 3 | 68 ± 3 |
| C=C.CNC(C)[SiH](C)C | 393 ± 3 | 141 ± 3 |
| C.C/C=[Si](\C)C(C)NC | 404 ± 3 | 211 ± 3 |

* * *

Reactions of CN/C(P)=C(\C)N(N)C#N

| product | barrier (kJ/mol) | reaction energy (kJ/mol) |
|---|---|---|
| CNC(=P)/C(C)=N/C#N.N | 123 ± 9 | -132 ± 3 |
| C#N.CNC(=P)/C(C)=N\N | 221 ± 3 | -22 ± 3 |
| C[N-]/C(P)=C(\C)N(N)C#[NH+] | 247 ± 3 | 202 ± 3 |
| CNC(=P)C(C)N(N)C#N | 319 ± 3 | -45 ± 3 |

* * *

Reactions of NCCC(=O)NN

| product | barrier (kJ/mol) | reaction energy (kJ/mol) |
|---|---|---|
| NCC/C(O)=N\N | 213 ± 2 | 59 ± 2 |
| NC/C=C(\O)NN | 226 ± 2 | 92 ± 2 |
| NNC1(O)CCN1 | 267 ± 2 | 117 ± 2 |
| NCCC1(O)NN1 | 314 ± 2 | 128 ± 2 |
| CCN.NN=C=O | 376 ± 2 | 122 ± 2 |

* * *

Reactions of CNOC(C)(C)C(N)OC

| product | barrier (kJ/mol) | reaction energy (kJ/mol) |
|---|---|---|
| C=N.COC(N)C(C)(C)O | 244 ± 3 | -84 ± 3 |
| CNOC(C)(C)C=N.CO | 247 ± 3 | 72 ± 3 |
| CNO.COC(N)=C(C)C | 299 ± 3 | 72 ± 3 |
| CNOC(C)C.COC=N | 390 ± 3 | 48 ± 3 |
| CCNOC(C)(C)C(N)O | 439 ± 9 | -61 ± 3 |

* * *

Reactions of CC[C@@]1(C)C[C@H]1P

| product | barrier (kJ/mol) | reaction energy (kJ/mol) |
|---|---|---|
| C=C(CC)CCP | 309 ± 9 | -18 ± 2 |

* * *

Reactions of C[C@@]1(O)CCN[C@@H]1Cl

| product | barrier (kJ/mol) | reaction energy (kJ/mol) |
|---|---|---|
| CC1(O)C=NCC1.Cl | 124 ± 2 | 71 ± 2 |
| CC1=CCNC1Cl.O | 310 ± 2 | 57 ± 2 |
| C=C1CCNC1Cl.O | 337 ± 2 | 74 ± 2 |
| C[C@@]1(O)[CH-]C[NH2+][C@@H]1Cl | 349 ± 2 | 311 ± 2 |
| CC(=O)CCNCCl | 367 ± 2 | 30 ± 2 |
| CCNC(Cl)C(C)=O | 386 ± 2 | 25 ± 2 |
| C[C@@H]1[C@H](O)CN[C@@H]1Cl | 452 ± 2 | 26 ± 2 |